Calculated reaction energies (electronic energies, gas phase; products apart; closed-shell steps only; ±0.8 kcal/mol)

CC#CCSSCCCO

| product | reaction energy (kcal/mol) |
|---|---|
| C=C=C(C)SSCCCO | -2 |
| C=CCSSCC#CC.O | 12 |
| C=O.CC#CCSSCC | 19 |


COC(=O)CSSCC(F)(F)F

| product | reaction energy (kcal/mol) |
|---|---|
| COC(=O)C=S.FC(F)(F)CS | 32 |
| CO/C(O)=C/SSCC(F)(F)F | 20 |
| CO/C(O)=C\SSCC(F)(F)F | 25 |
| COC(=O)CSSC=C(F)F.F | 31 |


CC(C)CSSCC1CCC1

| product | reaction energy (kcal/mol) |
|---|---|
| CC(C)C=S.SCC1CCC1 | 29 |
| CCC/C=C/SSCC(C)C | -5 |


CC(C)CSSCc1cccs1

| product | reaction energy (kcal/mol) |
|---|---|
| CC(C)CS.S=Cc1cccs1 | 23 |
| CC(C)[C@@H]1SSC[C@H]2C=C[C@H]1S2 | 60 |
| CC(C)[C@@H]1SSC[C@@H]2C=C[C@@H]1S2 | 60 |
| C=CC.CSSCc1cccs1 | 25 |
| C=C=CC(=S)CSSCC(C)C | 46 |